[1,3] hydrogen shift, calculated reaction energy and barrier (gas phase, electronic energies; closed-shell steps only; machine-learned potential, ±0.6 kcal/mol)

reaction energy, barrier in kcal/mol
- O=C=NS/N=C/S → O=C=NSNC=S: -9.4, 29.0
- OC(=S)OC1(S)COP1 → O=C(S)OC1(S)COP1: -0.5, 35.6
- C1CC2CCC1=NSS2 → C1=C2CCC(C1)SSN2: 32.1, 60.8
- CCCC(/C=C/N)NC → CCCC(/[C-]=C/N)[NH2+]C: 63.4, 66.9
- CCC(=O)CC(C)F → CC/C(O)=C/C(C)F: 9.9, 69.2
- C=CSC(Br)(Br)C(C)=O → C=CSC(Br)(Br)C(=C)O: 10.8, 72.1